Lowest calculated barriers found (electronic energies, gas phase; products apart; machine-learned potential, ±0.7 kcal/mol)

Start: CC(CCBr)(NN)C(=O)Cl
  CC1(CCBr)NNC1=O.Cl   barrier 27.5 kcal/mol, ΔE = 13.9 kcal/mol  (loss of hydrogen chloride)
  C/C(CCBr)=C(/O)Cl.N=N   barrier 49.5 kcal/mol, ΔE = 36.2 kcal/mol
  Br.C=CC(C)(NN)C(=O)Cl   barrier 58.4 kcal/mol, ΔE = 22.3 kcal/mol  (loss of hydrogen bromide)
  C[C@]1(CCBr)N(N)[C@@]1(O)Cl   barrier 66.8 kcal/mol, ΔE = 25.6 kcal/mol

* * *

Start: CC(F)/C=N/CS
  CC(F)/C=[NH+]/C[S-]   barrier 35.5 kcal/mol, ΔE = 23.8 kcal/mol  ([1,3] hydrogen shift)